Isomers, calculated energies in kJ/mol (gas phase, no zero-point energy; best shapes found)

isomer,energy
CC1=CN=C(C=N)C1,0
CC1C=NC(C=N)=C1,16 ± 2
CC1=CC(C=N)N=C1,22 ± 2
CC1C=NC(=C=N)C1,71 ± 2

isomer,energy
C=C(O)C(=O)OCC=C=N,0
O=C1CN[C@@]23CCO[C@@]12O3,23 ± 3
C=C[C@@]12NC[C@]1(O)C(=O)O2,25 ± 3
OC1=C2OCC=C(NC1)O2,163 ± 3

isomer,energy
CC(=O)NPCCO,0
CC(=O)OCCPN,12 ± 2
C/C(O)=N\PCCO,71 ± 2
C=C(O)NPCCO,122 ± 2
CC1(O)NP1CCO,131 ± 2

isomer,energy
CC1CCPO1,0
CC(=O)CCP,60 ± 2
CC1(O)CCP1,101 ± 2
C/C(O)=C\CP,106 ± 2
C=C(O)CCP,108 ± 2

isomer,energy
C=C=C(C#N)C(C)=C=N,0
C#C/C([C]N)=C(\C)C#N,104 ± 3
C#CC(=C=N)C(C)=C=N,111 ± 3
CC1=C([NH-])C=C=C1C#[NH+],196 ± 9

isomer,energy
C=C(N)/C(N)=N\C(F)Cl,0
NC(=C\Cl)/C(N)=N\CF,8 ± 3
N/C(CCl)=C(N)/N=C/F,18 ± 3